Calculated reaction energies (gas phase, no zero-point energy; products apart; from a machine-learned potential, ±0.6 kcal/mol)

**CNC(F)(F)C(C)N**
→ C/N=C(\F)C(C)N.F: reaction energy 16 kcal/mol
→ CN/C(F)=C(/C)N.F: reaction energy 24 kcal/mol
→ C=CC(F)(F)NC.N: reaction energy 22 kcal/mol
→ C.CNC(F)(F)C=N: reaction energy 24 kcal/mol
→ CCN.CN=C(F)F: reaction energy 30 kcal/mol
→ CC=N.CNC(F)F: reaction energy 25 kcal/mol